Computed barriers and reaction energies (gas phase, electronic energies; relative to separate molecules; products in contact; from a machine-learned potential, ±0.5 kcal/mol)

C[N:1]=[C:2]=O.[SiH4:3]>>C[N:1]([CH:2]=O)[SiH3:3]
broken Si3–H4; formed N1–Si3, C2–H4
activation energy 31 kcal/mol, energy change -32 kcal/mol

CN=[C:1]=[O:2].[SiH4:3]>>C/N=[CH:1]\[O:2][SiH3:3]
broken Si3–H4; formed C1–H4, O2–Si3
activation energy 42 kcal/mol, energy change -26 kcal/mol

C[N:1]=[C:2]=O.[SiH4:3]>>C[NH:1][C:2](=O)[SiH3:3]
broken Si3–H4; formed N1–H4, C2–Si3
activation energy 62 kcal/mol, energy change -18 kcal/mol

CN=[C:1]=[O:2].[SiH4:3]>>C/N=[C:1](/[OH:2])[SiH3:3]
broken Si3–H4; formed C1–Si3, O2–H4
activation energy 71 kcal/mol, energy change -5 kcal/mol

---

C[N:4](C)C.O=C=[N:2][CH2:1][NH2:3]>>C[NH+:4](C)C.[CH2:1]=[NH:3].[O-]C#[N:2]
broken C1–N2, N3–H5; formed H5–N4
activation energy 18 kcal/mol, energy change 13 kcal/mol

C[N:3](C)C.O=[C:1]=NC[NH2:2]>>C[NH+:3](C)C.[O-][C:1]1=NC[NH:2]1
broken N2–H4; formed C1–N2, H4–N3
activation energy 25 kcal/mol, energy change 25 kcal/mol

CN(C)[CH3:3].NCN=[C:1]=[O:2]>>CN(C)[CH2:3]/[C:1](=N\CN)[OH:2]
broken C3–H4; formed C1–C3, O2–H4
activation energy 81 kcal/mol, energy change -4 kcal/mol